Lowest calculated barriers found (electronic energies, gas phase; reactants and products apart; closed-shell steps only)

{
  "reactant": "C=C=C.C=CN(C)C",
  "reactions_kcal_mol": [
    {
      "product": "C#CCCCN(C)C",
      "barrier": 35.0,
      "reaction_energy": -19.3,
      "error": 0.6,
      "type": "addition"
    },
    {
      "product": "C#CCC(C)N(C)C",
      "barrier": 37.4,
      "reaction_energy": -19.1,
      "error": 0.6,
      "type": "addition"
    },
    {
      "product": "C=CCCN(C)C=C",
      "barrier": 44.7,
      "reaction_energy": -35.2,
      "error": 0.6,
      "type": "addition"
    }
  ]
}

{
  "reactant": "C=C=CC(=O)O.C=CN(C)C",
  "reactions_kcal_mol": [
    {
      "product": "CN(C)C1CC/C1=C\\C(=O)O",
      "barrier": 39.3,
      "reaction_energy": -30.1,
      "error": 2.1,
      "type": "[2+2] cycloaddition"
    }
  ]
}

{
  "reactant": "C=C=COC(F)(F)F.C=CN(C)C",
  "reactions_kcal_mol": [
    {
      "product": "CC(CC#COC(F)(F)F)N(C)C",
      "barrier": 37.1,
      "reaction_energy": -11.1,
      "error": 0.9,
      "type": "addition"
    }
  ]
}

{
  "reactant": "C=C=Cc1cccs1.CC(=O)O",
  "reactions_kcal_mol": [
    {
      "product": "C=CC(OC(C)=O)c1cccs1",
      "barrier": 34.3,
      "reaction_energy": -22.4,
      "error": 0.8,
      "type": "addition"
    },
    {
      "product": "C=C1C=C2SC=C[C@@H]2[C@](C)(O)O1",
      "barrier": 38.6,
      "reaction_energy": -9.2,
      "error": 0.9,
      "type": "[4+2] cycloaddition"
    },
    {
      "product": "C=C1C=C2SC=C[C@@H]2O[C@@]1(C)O",
      "barrier": 39.1,
      "reaction_energy": -2.6,
      "error": 0.8,
      "type": "[4+2] cycloaddition"
    },
    {
      "product": "C=C/C=C1/SC=CC1CC(=O)O",
      "barrier": 44.9,
      "reaction_energy": -17.3,
      "error": 2.2,
      "type": "addition"
    },
    {
      "product": "C=C=CC1=CC(OC(C)=O)CS1",
      "barrier": 51.6,
      "reaction_energy": 3.5,
      "error": 0.8,
      "type": "addition"
    },
    {
      "product": "C=C(/C=C1\\CC=CS1)CC(=O)O",
      "barrier": 61.6,
      "reaction_energy": -14.5,
      "error": 0.9,
      "type": "addition"
    }
  ]
}

{
  "reactant": "C=C=CC1CCC1.CC(=O)O",
  "reactions_kcal_mol": [
    {
      "product": "C=C(CC1CCC1)OC(C)=O",
      "barrier": 34.6,
      "reaction_energy": -26.1,
      "error": 0.5,
      "type": "addition"
    },
    {
      "product": "C#CCC1CCC1.CC(=O)O",
      "barrier": 36.4,
      "reaction_energy": 0.7,
      "error": 0.5
    },
    {
      "product": "CC(O)(O)CC#CC1CCC1",
      "barrier": 41.3,
      "reaction_energy": -2.4,
      "error": 0.5,
      "type": "addition"
    },
    {
      "product": "CC(=O)O/C(C)=C\\C1CCC1",
      "barrier": 45.2,
      "reaction_energy": -28.3,
      "error": 0.5,
      "type": "addition"
    },
    {
      "product": "C=C(O)OC(=C)CC1CCC1",
      "barrier": 48.8,
      "reaction_energy": -0.5,
      "error": 0.4,
      "type": "addition"
    },
    {
      "product": "C=CC(OC(C)=O)C1CCC1",
      "barrier": 51.4,
      "reaction_energy": -26.2,
      "error": 0.5,
      "type": "addition"
    },
    {
      "product": "C=C1/C=C/CCCC(C)(O)O1",
      "barrier": 70.5,
      "reaction_energy": -6.2,
      "error": 0.5
    }
  ]
}

{
  "reactant": "C=C=CB(O)O.CC(=O)O",
  "reactions_kcal_mol": [
    {
      "product": "CC#CB(O)O.CC(=O)O",
      "barrier": 32.1,
      "reaction_energy": -4.3,
      "error": 0.7
    },
    {
      "product": "CC(=O)O/C(C)=C\\B(O)O",
      "barrier": 33.4,
      "reaction_energy": -24.8,
      "error": 0.8,
      "type": "addition"
    },
    {
      "product": "CC(O)OCC#CB(O)O",
      "barrier": 57.7,
      "reaction_energy": 13.3,
      "error": 0.8,
      "type": "addition"
    }
  ]
}

{
  "reactant": "C=C=CCN.CC(=O)O",
  "reactions_kcal_mol": [
    {
      "product": "C=C(CCN)OC(C)=O",
      "barrier": 34.6,
      "reaction_energy": -26.2,
      "error": 0.6,
      "type": "addition"
    },
    {
      "product": "C=CC(CN)OC(C)=O",
      "barrier": 34.7,
      "reaction_energy": -26.2,
      "error": 0.6,
      "type": "addition"
    },
    {
      "product": "CC(=O)O/C(C)=C/CN",
      "barrier": 44.7,
      "reaction_energy": -26.7,
      "error": 0.6,
      "type": "addition"
    },
    {
      "product": "CC(O)OCC#CCN",
      "barrier": 60.0,
      "reaction_energy": 15.0,
      "error": 0.7,
      "type": "addition"
    }
  ]
}

{
  "reactant": "C=C=CCC=C.CC(=O)O",
  "reactions_kcal_mol": [
    {
      "product": "C=C=CCCCOC(C)=O",
      "barrier": 38.5,
      "reaction_energy": -15.7,
      "error": 0.4,
      "type": "addition"
    },
    {
      "product": "C=CC/C=C\\COC(C)=O",
      "barrier": 47.5,
      "reaction_energy": -24.7,
      "error": 0.4,
      "type": "addition"
    },
    {
      "product": "C=C=CCC(C)OC(C)=O",
      "barrier": 49.2,
      "reaction_energy": -19.2,
      "error": 0.4,
      "type": "addition"
    }
  ]
}

{
  "reactant": "C=C=CCOC.CC(=O)O",
  "reactions_kcal_mol": [
    {
      "product": "C=C(CCOC)OC(C)=O",
      "barrier": 35.4,
      "reaction_energy": -26.2,
      "error": 0.4,
      "type": "addition"
    },
    {
      "product": "C=CC(COC)OC(C)=O",
      "barrier": 38.8,
      "reaction_energy": -26.0,
      "error": 0.4,
      "type": "addition"
    },
    {
      "product": "COCC#CCC(C)(O)O",
      "barrier": 42.6,
      "reaction_energy": -0.3,
      "error": 0.4,
      "type": "addition"
    },
    {
      "product": "C=C(/C=C/OC)OC(C)O",
      "barrier": 51.0,
      "reaction_energy": -10.6,
      "error": 0.4,
      "type": "addition"
    }
  ]
}

{
  "reactant": "C=C=CCC(=O)O.CC(=O)O",
  "reactions_kcal_mol": [
    {
      "product": "C=C(CCC(=O)O)OC(C)=O",
      "barrier": 34.6,
      "reaction_energy": -27.1,
      "error": 0.5,
      "type": "addition"
    },
    {
      "product": "CC(=O)OC/C=C/CC(=O)O",
      "barrier": 39.2,
      "reaction_energy": -25.8,
      "error": 0.5,
      "type": "addition"
    },
    {
      "product": "C=C(/C=C/C(=O)O)OC(C)O",
      "barrier": 55.0,
      "reaction_energy": -8.8,
      "error": 0.5,
      "type": "addition"
    }
  ]
}

{
  "reactant": "C=C=CO.CC(=O)O",
  "reactions_kcal_mol": [
    {
      "product": "C=C(C=O)C(C)(O)O",
      "barrier": 23.1,
      "reaction_energy": -24.7,
      "error": 0.3,
      "type": "addition"
    },
    {
      "product": "CC(=O)O/C(C)=C/O",
      "barrier": 30.7,
      "reaction_energy": -28.2,
      "error": 0.3,
      "type": "addition"
    },
    {
      "product": "C=C(CO)OC(C)=O",
      "barrier": 38.9,
      "reaction_energy": -26.7,
      "error": 0.3,
      "type": "addition"
    },
    {
      "product": "C=C(C(C)=O)C(O)O",
      "barrier": 41.8,
      "reaction_energy": -26.2,
      "error": 0.3
    },
    {
      "product": "C#CC(O)C(C)(O)O",
      "barrier": 45.5,
      "reaction_energy": -0.4,
      "error": 0.3,
      "type": "addition"
    },
    {
      "product": "CC(=O)C/C(O)=C\\O",
      "barrier": 55.9,
      "reaction_energy": -21.2,
      "error": 0.3
    }
  ]
}

{
  "reactant": "C=C=C[N+](=O)[O-].N",
  "reactions_kcal_mol": [
    {
      "product": "C=C=CN.O=NO",
      "barrier": 55.9,
      "reaction_energy": -1.5,
      "error": 0.5
    }
  ]
}